Calculated reaction energies (electronic energies, gas phase; reactants and products apart; ±0.6 kcal/mol)

CO[C:1](C)=[NH:2].[O+](=[CH2:3])[O-:4]>>CO[C:1]1(C)[NH:2][CH2:3]O[O:4]1
formed C1–O4, N2–C3
reaction energy -53.4 kcal/mol

COC(C)=[NH:1].[O+](=[CH2:2])[O-:3]>>CO/C(C)=[N:1]\[CH2:2]O[OH:3]
broken N1–H4; formed N1–C2, H4–O3
reaction energy -41.8 kcal/mol

C=[O+:3][O-:4].CO[C:1](C)=[NH:2]>>C=[O:3].CO[C:1]1(C)[NH:2][O:4]1
broken O3–O4; formed C1–O4, N2–O4
reaction energy -43.2 kcal/mol

COC(=N)[CH3:1].[O+](=[CH2:2])[O-:3]>>COC(=N)[CH2:1][CH2:2]O[OH:3]
broken C1–H4; formed C1–C2, H4–O3
reaction energy -50.2 kcal/mol

---

C[C@@H]1S[C@@:1]2(C)[O:2]C=C[NH:3][N:4]12>>C(C=[NH:3])=[O:2].CC1S[C:1](C)=[N:4]1
broken C1–O2, N3–N4
reaction energy -4.4 kcal/mol

C[C@H]1N2NC=CO[C@:2]2(C)[S:1]1>>CC([N+]1=[C:2](C)OC=CN1)[S-:1]
broken S1–C2
reaction energy 16.5 kcal/mol

C[C@@H]1S[C@:1]2([CH3:2])N1NC=C[O:3]2>>CC1S[C:1](=[CH2:2])N1N/C=C\[OH:3]
broken C1–O3, C2–H4; formed O3–H4
reaction energy 13.7 kcal/mol

C[C@@H]1S[C@:1]2([CH3:2])N1N[CH:4]=C[O:3]2>>CC1S[C:1](=[CH2:2])N1N[CH2:4]C=[O:3]
broken C1–O3, C2–H5; formed C4–H5
reaction energy 9.7 kcal/mol

C[C@@H:1]1[S:2][C@@:3]2(C)O[CH:4]=C[NH:5][N:6]12>>C[C:1](=[S:2])/[N:6]=[C:3](/C)O[CH2:4]C=[NH:5]
broken C1–H7, S2–C3, N5–N6; formed C4–H7
reaction energy -19.8 kcal/mol

C[C@H:1]1[S:2][C@:3]2(C)OC=CN[N:4]12>>C/[CH:1]=[N:4]/N/C=C\O[C:3](C)=[S:2]
broken C1–S2, C3–N4
reaction energy 2.8 kcal/mol

---

C[C:1](C(F)F)=[NH:2].[PH3:3]>>C[C:1](C(F)F)([NH2:2])[PH2:3]
broken P3–H4; formed C1–P3, N2–H4
reaction energy -18.1 kcal/mol

C[C:1](C(F)F)=[NH:2].[PH3:3]>>C[CH:1](C(F)F)[NH:2][PH2:3]
broken P3–H4; formed C1–H4, N2–P3
reaction energy -21.1 kcal/mol

CC(=N)[CH:1](F)[F:2].[PH3:3]>>CC(=N)[CH2:1]F.[F:2][PH2:3]
broken C1–F2, P3–H4; formed C1–H4, F2–P3
reaction energy -12.0 kcal/mol